Isomers, calculated energies in kJ/mol (electronic energies, gas phase; best shapes found; from a machine-learned potential, ±2 kJ/mol)

isomer,energy
C[C@H]1SBC[C@H]1Br,0
CBS/C(C)=C/Br,85
BSC(C)C(=C)Br,132
CC1=[S+][BH2-]CC1Br,134
CC1=[S+][BH2-]C1CBr,177
C=C1[SH+][BH2-]CC1Br,183

isomer,energy
CC(C)C1CC[SiH2]1,0
CC(C)/C=C/C[SiH3],14
C=CC([SiH3])C(C)C,29
CC(C)CC1C[SiH2]1,60

isomer,energy
CCN1CC(Cl)C1=S,0
C=C(Cl)/C(S)=N/CC,30
CCN1CC(Cl)=C1S,105
CC[NH+]1CC(Cl)=C1[S-],120

isomer,energy
N#CC(CF)CCBr,0
FC1CCCN=C1Br,13
FCC1CCN=C1Br,14
C=N/C(Br)=C(\C)CF,94
C/C=N\C(Br)=C\CF,102
FCC1CC=[NH+][C-]1Br,176

isomer,energy
C/C(CCl)=N/C(O)F,0
CC(C=O)(CCl)NF,198
C=C(CCl)C(O)NF,221
C[C@]1(CCl)[C@H](O)N1F,261

isomer,energy
C[C@@H]1N[C@@](F)(ON)C[C@H]1O,0
C=C[C@H](O)C[C@](N)(F)ON,48
C[C@H]1O[C@@H]1C[C@](N)(F)ON,80